Easiest reactions found, calculated (electronic energies, gas phase; relative to the pair in contact; products in contact; closed-shell steps only; machine-learned potential, ±0.5 kcal/mol)

From CCC(C)=O.[Cl-]
1. C.CC=C=O.[Cl-]; reaction energy +26.9 kcal/mol   activation energy 73.8 kcal/mol

From F.N=CC=[N+]([O-])[O-]
1. NC(F)C=[N+]([O-])[O-]; reaction energy +21.5 kcal/mol   activation energy 28.0 kcal/mol
2. N/C=C/F.O=N[O-]; reaction energy +23.8 kcal/mol   activation energy 67.8 kcal/mol